Computed activation energies (gas phase, no zero-point energy; relative to separate molecules; closed-shell steps only)

Start: CN(N)C=C=O.O=NOF
  CN(N)C(N=O)C(=O)OF   Ea = 15.2 ± 0.7 kcal/mol

---

Start: C=C=C(F)C1=CCOC1
  C=C1C(F)=C2COCC12   Ea = 40.1 ± 0.7 kcal/mol
  CC1=C(F)C12C=COC2   Ea = 58.9 ± 0.6 kcal/mol
  C=C=C(F)C(=C)CC=O   Ea = 69.4 ± 2.1 kcal/mol
  C=C/C(F)=C1\C=COC1   Ea = 73.3 ± 0.6 kcal/mol

---

Start: BCONCC(C)(N)CC
  C[BH2-]O/[NH+]=C/C(C)(N)CC   Ea = 42.0 ± 2.1 kcal/mol
  [BH2-]=CO[NH2+]CC(C)(N)CC   Ea = 42.8 ± 0.7 kcal/mol
  BCONC[C-](C)[NH3+].C=C   Ea = 87.0 ± 0.7 kcal/mol
  BCONCC(C)=N.CC   Ea = 103.4 ± 0.7 kcal/mol
  BCONC.CCC(C)=N   Ea = 104.9 ± 0.7 kcal/mol

---

Start: C[C@@](O)(C=O)N1C[C@H]1N
  CC(O)(C=O)NCC=N   Ea = 37.4 ± 0.6 kcal/mol
  CC(=O)C=O.NC1CN1   Ea = 44.1 ± 0.6 kcal/mol

---

Start: C=C(CCC)CN(C)O
  C=NCC(=C)CCC.O   Ea = 61.8 ± 0.6 kcal/mol
  CCCC1(C)CN(C)O1   Ea = 63.9 ± 0.7 kcal/mol
  CC[C@@H]1C[C@@H]1CN(C)O   Ea = 81.2 ± 2.1 kcal/mol

---

Start: C=CC(Cl)=C=C(S)C(C)(C)C
  C/C=C(/Cl)C1=C(C(C)(C)C)S1   Ea = 32.1 ± 0.8 kcal/mol
  C=CC#CC(=S)C(C)(C)C.Cl   Ea = 34.2 ± 0.8 kcal/mol
  C=C/C(Cl)=C\C(=S)C(C)(C)C   Ea = 41.8 ± 0.8 kcal/mol
  CC(C)(C)C#C/C(Cl)=C\CS   Ea = 47.0 ± 0.8 kcal/mol
  C=C(C)C.C=CC(Cl)C#CS   Ea = 65.5 ± 0.8 kcal/mol

---

Start: CON(C)C=S
  C/N=C/S.C=O   Ea = 39.5 ± 0.5 kcal/mol
  C/N=C\S.C=O   Ea = 43.3 ± 0.5 kcal/mol
  COC1SN1C   Ea = 57.9 ± 2.1 kcal/mol
  CO/N=C/SC   Ea = 61.7 ± 0.4 kcal/mol

---

Start: C=C(C)C[BH-]1[S+]=C1NC
  C[N+]#C[BH-]1CC(C)CS1   Ea = 56.9 ± 0.6 kcal/mol